Computed reactions, easiest found (gas phase, no zero-point energy; relative to separate molecules; products apart, ions in contact; closed-shell steps only)

reactant: CC(C)[C@]1(O)[C@@H](NO)[C@@]1(C)N
product: CC(C)[C@@H](O)[C@](C)(N)/C=N/O
barrier: 65.6 ± 2.2 kcal/mol
reaction energy: -16.2 ± 0.8 kcal/mol

reactant: CCC1=C(Br)ON1
product: CCC(=N)C(=O)Br
barrier: 16.7 ± 0.5 kcal/mol
reaction energy: -70.8 ± 0.5 kcal/mol

reactant: CCC1=C(Br)ON1
product: CCC1(Br)[C]ON1
barrier: 48.5 ± 0.5 kcal/mol
reaction energy: 35.3 ± 0.5 kcal/mol

reactant: CCC(=O)C(C)(CO)C(C)=S
product: C=O.CCC(=O)/C(C)=C(/C)S
barrier: 38.8 ± 0.8 kcal/mol
reaction energy: 20.8 ± 0.8 kcal/mol

reactant: CCC(=O)C(C)(CO)C(C)=S
product: C=O.CCC1(O)SC(C)=C1C
barrier: 42.0 ± 0.8 kcal/mol
reaction energy: 28.6 ± 0.8 kcal/mol

reactant: CCC(=O)C(C)(CO)C(C)=S
product: C/C=C(/O)C(C)(CO)C(C)=S
barrier: 72.9 ± 0.8 kcal/mol
reaction energy: 14.2 ± 0.8 kcal/mol

reactant: CCC(=O)C(C)(CO)C(C)=S
product: C=C1SO[C@H](CC)[C@]1(C)CO
barrier: 85.8 ± 0.8 kcal/mol
reaction energy: 16.9 ± 0.8 kcal/mol

reactant: CCC(=O)C(C)(CO)C(C)=S
product: C=O.CCC(=O)C(C)C(C)=S
barrier: 93.5 ± 0.8 kcal/mol
reaction energy: 19.8 ± 0.8 kcal/mol

reactant: C[C@]1(Cl)C[C@H](Cl)O[C@@H]1NN
product: C[C@]1(Cl)C=CO[C@@H]1NN.Cl
barrier: 50.5 ± 0.7 kcal/mol
reaction energy: 20.1 ± 0.7 kcal/mol

reactant: C[C@]1(Cl)C[C@H](Cl)O[C@@H]1NN
product: CC1=C(NN)OC(Cl)C1.Cl
barrier: 60.1 ± 0.7 kcal/mol
reaction energy: 17.3 ± 0.7 kcal/mol

reactant: C[C@]1(Cl)C[C@H](Cl)O[C@@H]1NN
product: C=C1C[C@H](Cl)O[C@@H]1NN.Cl
barrier: 63.9 ± 0.7 kcal/mol
reaction energy: 24.2 ± 0.7 kcal/mol

reactant: C[C@]1(Cl)C[C@H](Cl)O[C@@H]1NN
product: C[C@]1(Cl)C[C@H](Cl)O[C-]1N[NH3+]
barrier: 68.9 ± 0.7 kcal/mol
reaction energy: 68.6 ± 0.7 kcal/mol

reactant: C[C@]1(Cl)C[C@H](Cl)O[C@@H]1NN
product: C[C@](Cl)(/C=C\Cl)[C@H](O)NN
barrier: 98.6 ± 0.7 kcal/mol
reaction energy: 17.2 ± 0.7 kcal/mol

reactant: [O-]CC(Br)CCO
product: OCCC1CO1.[Br-]
barrier: 9.1 ± 0.5 kcal/mol
reaction energy: -17.4 ± 0.5 kcal/mol

reactant: [O-]CC(Br)CCO
product: OC/C=C/CO.[Br-]
barrier: 23.1 ± 0.5 kcal/mol
reaction energy: -27.5 ± 0.5 kcal/mol

reactant: [O-]CC(Br)CCO
product: C=CCO.C=O.[Br-]
barrier: 24.5 ± 0.5 kcal/mol
reaction energy: -14.1 ± 0.6 kcal/mol

reactant: [O-]CC(Br)CCO
product: BrC1CCOC1.[OH-]
barrier: 41.0 ± 0.5 kcal/mol
reaction energy: 17.2 ± 0.5 kcal/mol

reactant: [O-]CC(Br)CCO
product: OCC[C-](Br)CO
barrier: 42.5 ± 0.5 kcal/mol
reaction energy: 25.3 ± 0.5 kcal/mol

reactant: C=C=C(Cl)CO.CCCC(=O)Cl
product: C=C(/C(Cl)=C\O)C(O)(Cl)CCC
barrier: 37.3 ± 0.8 kcal/mol
reaction energy: -20.1 ± 0.8 kcal/mol

reactant: C=C=C(Cl)CO.CCCC(=O)Cl
product: C=C=C(Cl)COC(O)(Cl)CCC
barrier: 38.2 ± 0.9 kcal/mol
reaction energy: -4.6 ± 0.8 kcal/mol

reactant: C=C=C(Cl)CO.CCCC(=O)Cl
product: CC/C=C(/Cl)OC/C=C(/Cl)CO
barrier: 39.7 ± 0.8 kcal/mol
reaction energy: -7.7 ± 0.8 kcal/mol

reactant: C=C=C(Cl)CO.CCCC(=O)Cl
product: C#C[C@](Cl)(CO)[C@](O)(Cl)CCC
barrier: 42.6 ± 0.8 kcal/mol
reaction energy: -3.5 ± 0.8 kcal/mol

reactant: C=C=C(Cl)CO.CCCC(=O)Cl
product: C=C(O/C(Cl)=C\CC)C(Cl)CO
barrier: 47.4 ± 0.8 kcal/mol
reaction energy: -11.4 ± 0.8 kcal/mol

reactant: C=C=C(Cl)CO.CCCC(=O)Cl
product: C#C[C@](Cl)(CO)O[C@H](Cl)CCC
barrier: 49.9 ± 0.8 kcal/mol
reaction energy: 4.1 ± 0.8 kcal/mol

reactant: C=C(C)C[Si](C)(C)Cl
product: CC1([Si](C)(C)Cl)CC1
barrier: 75.3 ± 2.1 kcal/mol
reaction energy: 7.9 ± 0.6 kcal/mol

reactant: C=C(C)C[Si](C)(C)Cl
product: CC(C)=C[Si](C)(C)Cl
barrier: 75.8 ± 0.6 kcal/mol
reaction energy: -0.2 ± 0.6 kcal/mol

reactant: C=C(C)C[Si](C)(C)Cl
product: C.C=C(C)/C=[Si](\C)Cl
barrier: 93.0 ± 0.6 kcal/mol
reaction energy: 53.2 ± 0.6 kcal/mol

reactant: C=C(C)C[Si](C)(C)Cl
product: C[C@H]1CC[Si@@](C)(Cl)C1
barrier: 104.0 ± 0.6 kcal/mol
reaction energy: -9.9 ± 0.6 kcal/mol

reactant: NOC(O)C=O
product: O[C@H]1NO[C@H]1O
barrier: 43.8 ± 0.4 kcal/mol
reaction energy: 7.3 ± 0.4 kcal/mol

reactant: NOC(O)C=O
product: N=O.O/C=C\O
barrier: 45.5 ± 0.4 kcal/mol
reaction energy: 37.4 ± 0.4 kcal/mol

reactant: NOC(O)C=O
product: NO.O=CC=O
barrier: 51.7 ± 0.4 kcal/mol
reaction energy: 17.9 ± 0.4 kcal/mol

reactant: NOC(O)C=O
product: NO[C@H]1O[C@H]1O
barrier: 51.8 ± 0.5 kcal/mol
reaction energy: 15.8 ± 0.4 kcal/mol

reactant: NOC(O)C=O
product: N.O=CC(=O)O
barrier: 60.9 ± 0.4 kcal/mol
reaction energy: -44.7 ± 0.4 kcal/mol